Isomers, calculated energies in kcal/mol (electronic energies, gas phase; best shapes found)

CCCC1(N)CN=CO1 < C[C@H]1C[C@@]2(N)CN[C@@H]1O2 < C[C@@H]1C=NC[C@@](N)(O)C1 < C[C@H]1CC(=N)CN[C@@H]1O
0, 1 ± 1, 2 ± 1, 3 ± 1

CCP1CC1C < CCP=C(C)C < C=C(C)PCC
0, 1 ± 1, 3 ± 1

C[C@H]1OB[C@H](CO)[C@@H]1CC=S < C/C=C(\CC=S)C(BO)CO < CC1[OH+][BH-]2C(CO)C21CC=S < CC1[OH+][BH-]2C3COSCCC213
0, 7 ± 1, 59 ± 1, 60 ± 1

N=NC1CCN=C1CF < N=NC1CCN/C1=C/F < NN1[C@H]2CC=N[C@]21CF < [NH-]NC1CC=[N+]=C1CF
0, 8 ± 1, 15 ± 1, 41 ± 2

O=C1CCCN=C1O < O=C1N=CCCC1O < OC1=CCCN=C1O < OC1=NC=CCC1O < OC1=C(O)N=CCC1 < OC1=NC[C@H]2C[C@@]12O < OC1=N[C@H]2C[C@H]2[C@H]1O < C=C/N=C(/O)C(=C)O < [O-]C1=C(O)CCC=[NH+]1
0, 5 ± 1, 7 ± 1, 10 ± 1, 14 ± 1, 22 ± 1, 23 ± 1, 28 ± 1, 33 ± 2

CC(=N)C=C=CN < CC1=C/C(=C/N)N1 < CC1=N[C@H]2[C@@H](N)[C@@H]12 < CC1=CC(CN)=N1 < CC1C=C(C=[NH2+])[N-]1
0, 5 ± 1, 18 ± 1, 30 ± 1, 44 ± 2